Loss of ethanol: 4 computed examples (electronic energies, gas phase; products apart; closed-shell steps only; from a machine-learned potential)

barrier, reaction energy in kJ/mol
CCO[C@](C)(CO)[C@@H](C)Br | C=C(CO)C(C)Br.CCO | 291 ± 3 | 79 ± 3
CCO[C@](C)(CO)[C@@H](C)Br | C/C(Br)=C(/C)CO.CCO | 298 ± 3 | 78 ± 3
C=CCC(C)OCC | C=CCC=C.CCO | 299 ± 1 | 81 ± 1
CCOCC(P)B(C)C | C=C(P)B(C)C.CCO | 235 ± 3 | 74 ± 3